Computed reactions, easiest found (electronic energies, gas phase; products apart; closed-shell steps only; from a machine-learned potential)

CS[C@@H]1NC(=O)[C@@H]1CO
- CS/C=C\CO.N=C=O: activation energy 1.61 ± 0.03 eV, ΔE 0.45 ± 0.03 eV  (retro-[2+2] cycloaddition)
- C=O.CSC1C=C(O)N1: activation energy 2.20 ± 0.03 eV, ΔE 2.18 ± 0.03 eV  (loss of formaldehyde)
- CS[C@@H]1N[C@]2(O)OC[C@H]12: activation energy 2.43 ± 0.03 eV, ΔE 1.21 ± 0.03 eV
- CS.O=C1N=CC1CO: activation energy 2.49 ± 0.03 eV, ΔE 1.54 ± 0.03 eV  (loss of methanethiol)
- CS[C@@H]1N=C(O)[C@@H]1CO: activation energy 2.84 ± 0.03 eV, ΔE 0.68 ± 0.03 eV  ([1,3] hydrogen shift)
- CSC(N)C(=C=O)CO: activation energy 3.51 ± 0.03 eV, ΔE 0.73 ± 0.03 eV

O=C[C@@H]1C(=O)N[C@@H]1F
- N=CF.O=C=CC=O: activation energy 1.96 ± 0.02 eV, ΔE 0.99 ± 0.02 eV  (retro-[2+2] cycloaddition)
- N=C=O.O=C/C=C\F: activation energy 2.25 ± 0.02 eV, ΔE 0.46 ± 0.02 eV  (retro-[2+2] cycloaddition)
- N=CC(C=O)C(=O)F: activation energy 2.44 ± 0.02 eV, ΔE -0.03 ± 0.02 eV
- O=C=CC(F)NC=O: activation energy 2.48 ± 0.03 eV, ΔE 0.02 ± 0.02 eV
- O=C=[NH+]C(F)/C=C\[O-]: activation energy 2.70 ± 0.09 eV, ΔE 2.47 ± 0.09 eV  (ring opening)
- F.O=CC1C=NC1=O: activation energy 2.71 ± 0.03 eV, ΔE 1.19 ± 0.02 eV  (loss of hydrogen fluoride)
- O=C1NC(F)/C1=C/O: activation energy 2.73 ± 0.03 eV, ΔE 0.16 ± 0.02 eV  ([1,3] hydrogen shift)
- O=C[C@@H]1C(O)=N[C@@H]1F: activation energy 2.84 ± 0.03 eV, ΔE 0.70 ± 0.02 eV  ([1,3] hydrogen shift)

CC(=O)C[C@@H]1C(=O)N[C@H]1CO
- CC(=O)C[C@@H]1C(=O)OC[C@@H]1N: activation energy 2.34 ± 0.03 eV, ΔE -0.58 ± 0.03 eV
- CC(=O)C/C=C([O-])/[NH+]=C/CO: activation energy 2.34 ± 0.03 eV, ΔE 1.47 ± 0.03 eV  (ring opening)
- CC(=O)CC=C=O.N=CCO: activation energy 2.76 ± 0.03 eV, ΔE 1.67 ± 0.03 eV  (retro-[2+2] cycloaddition)
- CC(=O)C[C@@H]1C(O)=N[C@H]1CO: activation energy 2.93 ± 0.03 eV, ΔE 0.76 ± 0.03 eV  ([1,3] hydrogen shift)
- CC(=O)CC(=C=O)C(N)CO: activation energy 3.71 ± 0.03 eV, ΔE 0.84 ± 0.03 eV
- CC(=O)C[C@H]1[C@H](CO)N1C=O: activation energy 4.27 ± 0.09 eV, ΔE 0.94 ± 0.03 eV
- CC(=O)CC1C=NC1=O.CO: activation energy 4.29 ± 0.09 eV, ΔE 1.81 ± 0.03 eV  (loss of methanol)

Cc1ccc(C2CNC2=O)cc1
- C=[NH+]/C([O-])=C/c1ccc(C)cc1: activation energy 1.95 ± 0.04 eV, ΔE 1.64 ± 0.04 eV  (ring opening)
- C=[NH+]/C([O-])=C\c1ccc(C)cc1: activation energy 2.56 ± 0.04 eV, ΔE 1.53 ± 0.04 eV  (ring opening)
- C=N.Cc1ccc(C=C=O)cc1: activation energy 2.63 ± 0.10 eV, ΔE 1.57 ± 0.04 eV  (retro-[2+2] cycloaddition)
- Cc1ccc(C2CN=C2O)cc1: activation energy 2.76 ± 0.04 eV, ΔE 0.67 ± 0.04 eV  ([1,3] hydrogen shift)
- Cc1ccc(C(=C=O)CN)cc1: activation energy 3.37 ± 0.04 eV, ΔE 0.60 ± 0.04 eV

C[Si](C)(C)C1CNC1=O
- C=C[Si](C)(C)C.N=C=O: activation energy 2.26 ± 0.03 eV, ΔE 0.55 ± 0.03 eV  (retro-[2+2] cycloaddition)
- C=N.C[Si](C)(C)C=C=O: activation energy 2.37 ± 0.03 eV, ΔE 1.32 ± 0.03 eV  (retro-[2+2] cycloaddition)
- C[Si](C)(C)C1CN=C1O: activation energy 2.76 ± 0.03 eV, ΔE 0.71 ± 0.03 eV  ([1,3] hydrogen shift)
- C[Si](C)(C)C1=C(O)NC1: activation energy 3.58 ± 0.03 eV, ΔE 1.21 ± 0.03 eV  ([1,3] hydrogen shift)

COC[C@@H]1C(=O)N[C@H]1NC(C)=O
- CC(=O)NC=N.COCC=C=O: activation energy 2.57 ± 0.04 eV, ΔE 1.30 ± 0.04 eV  (retro-[2+2] cycloaddition)
- C.COC[C@@H]1C(=O)N[C@H]1N=C=O: activation energy 3.83 ± 0.04 eV, ΔE 0.75 ± 0.04 eV  (loss of methane)
- COC[C@@H]1N[C@H]1NC(C)=O.[C-]#[O+]: activation energy 4.13 ± 0.09 eV, ΔE 1.24 ± 0.04 eV  (loss of carbon monoxide)